Isomers by computed energy, kcal/mol (gas phase, no zero-point energy; best shapes found; machine-learned potential)

CC1=C[SiH2][C@H](C)[C@H]1F < C=C1[C@H](F)CC[C@H]1[SiH3] < C=CC(F)/C(C)=C\[SiH3] < C=C[C@]1(F)[C@H](C)[C@H]1[SiH3] < C/C(=C/[SiH3])C1(F)CC1
0.0, 11.8 ± 0.6, 27.8 ± 0.6, 34.0 ± 0.6, 34.6 ± 0.6

O=C1NCP(O)OC1=O < O=C1OP(O)CN=C1O < O=C1OP2CNC1(O)O2 < O=PCNC(=O)C(=O)O
0.0, 7.3 ± 0.6, 8.2 ± 0.6, 18.1 ± 0.6

CC(=O)NC(O)(O)CCN < C/C(O)=N\C(O)(O)CCN < C=C(O)NC(O)(O)CCN
0.0, 17.3 ± 0.7, 24.3 ± 0.7

O=P(O)(O)CO < OP1(O)(O)CO1 < O=P([O-])([OH2+])CO < OC=P(O)(O)O
0.0, 26.8 ± 0.4, 30.4 ± 0.4, 48.4 ± 0.4

C=C(CC(C)=O)C(C)SC < CS/C(C)=C1/COC(C)C1 < C/C=C/C(CO)=C(/C)SC
0.0, 4.0 ± 0.7, 14.9 ± 0.7

C#CC(C)C(/C=C1\CS1)=N/S < C#CC(C)/C(C#CCS)=N/S < C#CC(C)C(=C=CCS)N=S < C#CC(C)C(=C=CC[S-])N=[SH+]
0.0, 9.7 ± 0.8, 27.7 ± 2.1, 50.4 ± 2.1

[O-]CCC(Cl)CF < OCC[C-](Cl)CF < OCCC(Cl)[CH-]F < O[CH-]CC(Cl)CF
0.0, 7.2 ± 0.5, 19.2 ± 0.5, 35.3 ± 0.5

C[C@H](Cl)[C@H]1CCCSN1 < CCCS/N=C/C(C)Cl < C/C(Cl)=C/CCCSN < C=CC[C@@H]([NH2+][S-])[C@H](C)Cl
0.0, 12.6 ± 0.6, 14.8 ± 0.6, 32.5 ± 0.7

C/C(CN)=C(\C)C(C)N < C[C@H](CN)[C@]1(C)N[C@H]1C < C[C@@H](N)[C@@H](C)[C@@]1(C)CN1
0.0, 6.3 ± 0.6, 6.6 ± 0.6

CPCC(Cl)/C=C/N < CPC[C@]1(Cl)C[C@@H]1N < CPC[C@]1(Cl)[CH-][C@@H]1[NH3+]
0.0, 11.4 ± 0.6, 70.1 ± 0.6